Computed reactant, transition state and product (gas phase, electronic energies; ±0.6 kcal/mol)

O=C1[C@H]2CC[C@H]2[C@]1(O)[SiH3] → C1=CCC1.O=C=C(O)[SiH3] (retro-[2+2] cycloaddition)

Reactant (Å):
O -0.29 0.52 2.45
C -0.29 0.35 1.26
C -0.41 1.29 0.06
C 0.93 2.03 -0.15
C 1.52 0.78 -0.85
C 0.13 0.10 -0.82
C -0.06 -0.87 0.38
O 0.98 -1.74 0.78
Si -1.72 -1.78 0.21
H -1.35 1.81 -0.09
H 1.42 2.38 0.76
H 0.82 2.87 -0.83
H 1.91 0.97 -1.84
H 2.27 0.24 -0.27
H -0.31 -0.18 -1.77
H 0.94 -2.55 0.26
H -2.12 -2.36 1.50
H -2.75 -0.86 -0.30
H -1.49 -2.86 -0.78

Transition state (Å), 46.6 kcal/mol above it:
O 1.40 0.36 1.64
C 0.46 -0.09 1.04
C -0.34 1.11 -0.18
C 0.70 2.23 -0.19
C 1.59 1.28 -1.04
C 0.41 0.33 -1.07
C -0.28 -1.26 1.00
O 0.04 -2.13 2.03
Si -1.63 -1.81 -0.13
H -1.39 1.15 0.03
H 1.09 2.53 0.77
H 0.35 3.09 -0.76
H 1.88 1.65 -2.02
H 2.46 0.89 -0.51
H 0.20 -0.53 -1.67
H -0.72 -2.67 2.23
H -2.49 -2.68 0.71
H -2.44 -0.71 -0.68
H -1.14 -2.63 -1.26

Product (Å), at 30.2 kcal/mol:
O 0.62 0.67 2.07
C 0.32 -0.42 1.81
C -0.56 1.53 -1.14
C 0.60 2.44 -0.78
C 1.51 1.25 -1.19
C 0.23 0.51 -1.50
C -0.07 -1.65 1.48
O 0.83 -2.70 1.72
Si -1.65 -1.90 0.56
H -1.63 1.67 -1.11
H 0.67 2.72 0.27
H 0.70 3.33 -1.40
H 2.15 1.44 -2.05
H 2.11 0.84 -0.38
H 0.03 -0.48 -1.88
H 0.50 -3.20 2.48
H -2.45 -2.93 1.26
H -2.38 -0.62 0.54
H -1.40 -2.37 -0.82

Changing bonds at start, saddle and product (Å; atoms numbered as listed): C2–C3 1.53, 1.88, 3.64; C6–C7 1.55, 2.70, 3.69